Reactions found by calculation (electronic energies, gas phase; products apart; from a machine-learned potential, ±0.5 kcal/mol)

C1[C@H]2C[C@@H:2]([SH:1])[O:3][C@@H]12 → C1[C@@H](C[CH:2]=[S:1])[C@H]1[OH:3] (rearrangement): broken S1–H4, C2–O3; formed O3–H4; energy change 6.9 kcal/mol, barrier 37.2 kcal/mol

C1[C@@H]2O[C@H:2]([SH:1])[CH2:3][C@H]12 → C1[C@@H]2O[CH:2]=[CH:3][C@H]12.[SH2:1] (loss of hydrogen sulfide): broken S1–C2, C3–H4; formed S1–H4; energy change 17.8 kcal/mol, barrier 57.5 kcal/mol

S[C@@H]1C[C@@H:1]2[CH2:2][C@@H:3]2O1 → SC1C[C:1](=[CH2:2])[CH2:3]O1 (rearrangement): broken C1–H4, C2–C3; formed C3–H4; energy change -8.9 kcal/mol, barrier 70.3 kcal/mol

S[C@H]1O[C@@H]2[C@H:2]([CH2:1]1)[CH2:3]2 → S[C@H]1O[C@@H]([CH3:3])[CH:2]=[CH:1]1 (rearrangement): broken C1–H4, C2–C3; formed C3–H4; energy change -12.3 kcal/mol, barrier 74.0 kcal/mol

C1[C@@H]2O[C@H:2]([SH:1])[CH2:3][C@H]12 → C1[C@H](O[CH:2]=[S:1])[C@@H]1[CH3:3] (rearrangement): broken S1–H4, C2–C3; formed C3–H4; energy change 3.0 kcal/mol, barrier 78.6 kcal/mol

S[C@@H]1C[C@@H]2[CH2:1][C@@H:2]2[O:3]1 → SC(CC1[CH:1]=[CH:2]1)[OH:3] (rearrangement): broken C1–H4, C2–O3; formed O3–H4; energy change 32.3 kcal/mol, barrier 80.4 kcal/mol